Loss of methylamine, calculated (electronic energies, gas phase; products apart; closed-shell steps only; from a machine-learned potential, ±0.7 kcal/mol)

(barrier, reaction energy; kcal/mol)
C=CCOC(O)(CN)OC>>C=CCOC(=O)OC.CN  82  -4
CCNC(C)(BN)NC>>CC/N=C(/C)BN.CN  55  11
CNCCCC(C)(N)NC>>C=CCC(C)(N)NC.CN  71  18
C/C=C(\N=N)C(O)NC>>C/C=C(/C=O)N=N.CN  44  15